Calculated relative energies of isomers, kcal/mol (gas phase, electronic energies; best shapes found; ±0.6 kcal/mol)

O=C1C[BH-]2[NH+]3CC23O1  0.0
O=C1CBC2(CN2)O1  2.6
OC1=CBC2(CN2)O1  5.1
O=C=CBC1(O)CN1  10.0
O=C(O)CBC1=NC1  11.3